Easiest reactions found, calculated (gas phase, no zero-point energy; reactants and products apart; closed-shell steps only)

# CC(N)(Cl)ON
- CC(=N)ON.Cl: ΔE 43 ± 2 kJ/mol; barrier 61 ± 2 kJ/mol  (loss of hydrogen chloride)
- CC(=N)Cl.NO: ΔE 71 ± 2 kJ/mol; barrier 243 ± 2 kJ/mol
- C=C(Cl)ON.N: ΔE 120 ± 2 kJ/mol; barrier 371 ± 2 kJ/mol  (loss of ammonia)

* * *

# CO[C@H]1C=C(Cl)[C@H](SC)CC1
- C=O.CS[C@@H]1CCC=C[C@@H]1Cl: ΔE 45 ± 3 kJ/mol; barrier 232 ± 3 kJ/mol  (loss of formaldehyde)

* * *

# CO/C(OC=O)=C(/C)S
- C[SH+]/C(C)=C(\[O-])OC=O: ΔE 43 ± 3 kJ/mol; barrier 200 ± 9 kJ/mol  ([1,4] shift of a group)
- C=C(S)C(=O)OC.C=O: ΔE 35 ± 3 kJ/mol; barrier 222 ± 3 kJ/mol  (loss of formaldehyde)
- CC(C)(S)C(=O)OC=O: ΔE -120 ± 3 kJ/mol; barrier 288 ± 3 kJ/mol  ([1,3] shift of a group)

* * *

# C/C(N)=N/[SiH3].O=c1oc(=O)c(=O)os1
- C=C(N)N([SiH3])C1(O)OSC(=O)OC1=O: ΔE -34 ± 4 kJ/mol; barrier 89 ± 4 kJ/mol  (addition)

* * *

# CC/N=C1/CCC(C)(O)O1
- CCNC(=O)CCC(C)=O: ΔE -53 ± 3 kJ/mol; barrier 171 ± 3 kJ/mol
- CC/N=C(\O)CCC(C)=O: ΔE 18 ± 3 kJ/mol; barrier 246 ± 3 kJ/mol
- C=C1CC/C(=N/CC)O1.O: ΔE 84 ± 3 kJ/mol; barrier 282 ± 3 kJ/mol  (loss of water)
- CCNC(=O)C/C=C(\C)O: ΔE -1 ± 3 kJ/mol; barrier 291 ± 3 kJ/mol
- CCNC1=CCC(C)(O)O1: ΔE 38 ± 3 kJ/mol; barrier 300 ± 3 kJ/mol  ([1,3] hydrogen shift)
- C=C.CC1(O)CCC(=N)O1: ΔE 87 ± 3 kJ/mol; barrier 304 ± 3 kJ/mol  (loss of ethylene)

* * *

# CCCC(NC)NCC
- CC/C=C/NCC.CN: ΔE 69 ± 3 kJ/mol; barrier 297 ± 3 kJ/mol  (loss of methylamine)

* * *

# ClCNCCBr
- C=NCCBr.Cl: ΔE 75 ± 2 kJ/mol; barrier 123 ± 2 kJ/mol  (loss of hydrogen chloride)
- Br.C=CNCCl: ΔE 74 ± 2 kJ/mol; barrier 268 ± 2 kJ/mol  (loss of hydrogen bromide)
- BrC1CNC1.Cl: ΔE 111 ± 2 kJ/mol; barrier 300 ± 2 kJ/mol  (loss of hydrogen chloride)
- ClNCCCBr: ΔE 96 ± 2 kJ/mol; barrier 390 ± 2 kJ/mol

* * *

# C=C(C)/C(Br)=N/[C@H]1C[C@@H]1C
- C=CC/C=N/C(Br)C(=C)C: ΔE 8 ± 3 kJ/mol; barrier 261 ± 3 kJ/mol
- C=CCC/N=C(\Br)C(=C)C: ΔE -11 ± 3 kJ/mol; barrier 291 ± 3 kJ/mol
- Br.C=C(C)/C=N/C1CC1=C: ΔE 153 ± 3 kJ/mol; barrier 388 ± 3 kJ/mol  (loss of hydrogen bromide)